Loss of carbon dioxide: 8 computed examples (electronic energies, gas phase; closed-shell steps only; machine-learned potential)

barrier in eV
O=C1OOC2CN12>>C=NC=O.O=C=O  1.12 ± 0.09
CCC(=O)OC(=O)OC>>CCC(=O)OC.O=C=O  1.42 ± 0.02
O=C(Cl)ON1CO1>>O=C=O.O=NCCl  1.42 ± 0.02
CO/C(=C\N)C(C)C(=O)O>>C/C=C(\CN)OC.O=C=O  1.50 ± 0.03
NP/C(CF)=N\C(=O)O>>N=C(CF)PN.O=C=O  1.55 ± 0.03
CC(=C=N)C(C)OC=O>>C/C=C(\C)C=N.O=C=O  1.95 ± 0.03
CO/C(=C\N)C(C)C(=O)O>>CC/C(=C/N)OC.O=C=O  3.21 ± 0.03
CC(C)(CC(O)Cl)C(=O)O>>CC(C)CC(O)Cl.O=C=O  3.44 ± 0.03